[1,3] hydrogen shift, calculated (electronic energies, gas phase; closed-shell steps only; ±0.6 kcal/mol)

(barrier; kcal/mol)
C/N=C(\C)CC#N | CN/C(C)=C/C#N | 54.4
BC1=NCC(C)C1=O | BC1=NCC(C)=C1O | 76.7
C=C(F)SC(Br)C(C)=N | C=C(F)SC(Br)C(=C)N | 69.2
CO[C@H](OCBr)[C@@H]1OCC1=O | COC(OCBr)C1=C(O)CO1 | 90.5
C=C(S)P(C)O | CC(=S)P(C)O | 57.3
NC1(C(=S)S)CCC1 | [NH3+]C1(C(=S)S)[CH-]CC1 | 69.1
C=C(N)C(C)(N)NCC | [CH-]=C([NH3+])C(C)(N)NCC | 74.6
C=C(O)O/C(=C\S)OC | CO/C(=C/S)OC(C)=O | 52.1
CC1=NC(F)C(=O)CO1 | CC1=NC(F)C(O)=CO1 | 68.1
C=COC(C)OC(=N)O | C=COC(C)OC(N)=O | 39.1